Calculated reaction energies (electronic energies, gas phase; reactants and products apart; ±0.7 kcal/mol)

Reactions of SC1CO1.c1ccncc1

| product | reaction energy (kcal/mol) | kind |
|---|---|---|
| C1=CN[C@@H](S[C@H]2CO2)C=C1 | +3.8 | addition |
| S[C@@H]1O[C@@H]1[C@@H]1C=CCC=N1 | +6.5 | addition |
| S[C@@H]1O[C@@H]1[C@H]1C=CCC=N1 | +5.8 | addition |


Reactions of C=C(N)O.N1NC2=C1NO2

| product | reaction energy (kcal/mol) | kind |
|---|---|---|
| N=C(O)C[C@@]12NN[C@@H]1ON2 | -92.9 | addition |
| CC(N)=O.[N-]1NC2=C1[NH2+]O2 | +6.1 |  |


Reactions of C/N=C(\S)N=N.CCN1N=C1C

| product | reaction energy (kcal/mol) | kind |
|---|---|---|
| CCN1N2NN=C(S)N(C)C12C | -28.3 | [4+2] cycloaddition |


Reactions of COc1ccc(C2CO2)cc1.O=[O+][O-]

| product | reaction energy (kcal/mol) | kind |
|---|---|---|
| CO[C@@]12C=CC([C@@H]3CO3)=C[C@@H]1OOO2 | -27.1 | cycloaddition |